Calculated reactions, lowest barriers found (gas phase, no zero-point energy; products apart; closed-shell steps only; from a machine-learned potential)

# C=CC(=C)C=O
  O=CC1=CCC1   energy change 38 ± 1 kJ/mol   activation energy 184 ± 1 kJ/mol  (ring closure (ring of 4))
  C=C=CC.[C-]#[O+]   energy change 63 ± 1 kJ/mol   activation energy 236 ± 1 kJ/mol  (loss of carbon monoxide)
  C=CC(C)=C=O   energy change -1 ± 1 kJ/mol   activation energy 300 ± 1 kJ/mol  ([1,3] hydrogen shift)

# C=C(/C=C/N(C)C)[N+](=O)[O-]
  C=C(/C=C/N(C)C)ON=O   energy change -7 ± 3 kJ/mol   activation energy 234 ± 3 kJ/mol  ([1,2] shift of a group)